Addition, calculated (electronic energies, gas phase; relative to separate molecules; closed-shell steps only; from a machine-learned potential)

barrier, reaction energy in kcal/mol
- C=CC(=O)CC(=O)OC.C=CC=C → C=CC(=O)C(C/C=C\C)C(=O)OC: 52.7 ± 2.1, -22.5 ± 0.5
- BO.CC(=O)/C=C/OC(C)=O → CC(=O)O/C=C/C(C)OBO: 14.2 ± 0.8, -47.1 ± 0.8
- C1=CCC=C1.CC(=O)/C=C/CF → C=C(/C=C/CF)OC1CC=CC1: 43.4 ± 0.8, -3.5 ± 0.8
- C=CC(=O)CBr.Cl → O/C(=C/CCl)CBr: 36.0 ± 0.5, -8.2 ± 0.5
- CC(=O)/C=C\CCl.Oc1ccccc1 → CC(=O)[C@@H](CCCl)[C@H]1C=CC=CC1=O: 36.9 ± 1.0, -6.7 ± 1.0
- C=CC(=O)CN(C)C.NN → CC(NN)C(=O)CN(C)C: 47.8 ± 0.7, -22.4 ± 0.7
- COC(O)CO.N=CS/N=C\F → CO[C@@H](CO)O[C@H](F)NSC=N: 51.5 ± 0.9, -12.9 ± 0.8
- C=CC(=O)CCl.C=CC=C → C=C=CCC(C)C(=O)CCl: 44.0 ± 0.7, -11.9 ± 0.7
- C=CC(=O)CC(F)F.CN → C=CC(O)(CC(F)F)NC: 27.8 ± 0.7, -7.5 ± 0.7
- Br.C=CC(=O)CCc1ccccc1 → C=CC(=O)CCC1=CC=CC(Br)C1: 37.6 ± 0.9, +9.9 ± 1.0
- BO.C#CCC(=O)C=C → C#CCC(C=C)OBO: 14.5 ± 0.6, -50.1 ± 0.6
- C=CC(=C)C.C=CC(=O)CBr → C=CC(=C)COC(C=C)CBr: 43.8 ± 0.8, +1.0 ± 0.8
- CC(=O)/C=C/CO.c1cc[nH]c1 → CC(=O)/C=C(/CO)C1C=CCN1: 53.8 ± 0.8, 0.0 ± 0.8
- C=CC(C)=O.C=P → C=CC(=C)OPC: 23.4 ± 0.5, -24.2 ± 0.5
- C=CC(=O)CC(=O)OC.[SiH4] → COC(=O)C/C(O)=C/C[SiH3]: 37.5 ± 0.7, -25.0 ± 0.7